Ring closure (ring of 5), calculated reaction energy (gas phase, no zero-point energy; closed-shell steps only; from a machine-learned potential)

reaction energy in kcal/mol
- [N-]=[N+]=NC(=O)CC(=O)NCC=O → O=CCNC(=O)Cc1nnno1: 14.2 ± 0.8
- C=C(N)C(C)C(C)=C=S → CC1=C([S-])CC(=[NH2+])C1C: 5.0 ± 0.6
- CNC(=O)CC(=O)N=[N+]=[N-] → CNC(=O)Cc1nnno1: 13.9 ± 0.7
- NC1=CN=CC[SiH2]1 → C1=C2[NH2+]C(C[SiH2]2)[N-]1: 44.3 ± 0.5
- C=C(Cl)C1=C(N=O)CC1 → [O-][N+]1=C2CCC2=C(Cl)C1: -2.4 ± 2.1
- C=CCNC(=O)CC(=O)N=[N+]=[N-] → C=CCNC(=O)Cc1nnno1: 13.7 ± 0.8